Calculated reactions (gas phase, no zero-point energy; relative to separate molecules; closed-shell steps only; machine-learned potential)

# CCC(O)(F)C(C)=O
  CC[C@]1(F)O[C@@]1(C)O   activation energy 190 ± 2 kJ/mol
  CCC(=O)C(C)=O.F   activation energy 193 ± 2 kJ/mol
  C.CCC(=O)F.[C-]#[O+]   activation energy 291 ± 3 kJ/mol
  C/C(O)=C(\O)F.C=C   activation energy 303 ± 2 kJ/mol
  C=C(O)C(O)(F)CC   activation energy 313 ± 2 kJ/mol
  CC.CC(=O)C(=O)F   activation energy 375 ± 2 kJ/mol
  CC=O.CCC(=O)F   activation energy 389 ± 2 kJ/mol
  C[C@]1(O)CC[C@@]1(O)F   activation energy 391 ± 2 kJ/mol

# C[C@H](C[SiH3])C[C@](C)(O)[SiH3]
  C[C@H](C[SiH3])C[C@H](C)[SiH2]O   activation energy 200 ± 3 kJ/mol
  C=C([SiH3])CC(C)C[SiH3].O   activation energy 270 ± 3 kJ/mol
  CC(=O)[SiH3].CC(C)C[SiH3]   activation energy 362 ± 3 kJ/mol
  C.CC(C[SiH3])CC(=O)[SiH3]   activation energy 371 ± 3 kJ/mol

# C=CC/C(C)=C/CC(C)C
  C=CC.C=CCC(C)C=C   activation energy 264 ± 2 kJ/mol
  C=C1CCCC1CC(C)C   activation energy 284 ± 9 kJ/mol
  CC(C)C[C@H]1C=CC[C@@H]1C   activation energy 438 ± 2 kJ/mol

# CSC[C@H]1[C@H]2N1NC[C@@]2(C)Cl
  CSCC[C@H]1N=NC[C@@]1(C)Cl   activation energy 299 ± 3 kJ/mol

# C=C1CCC(Br)C=C1N
  C[C@]12CC[C@H](Br)[C@H]1C2=N   activation energy 283 ± 9 kJ/mol
  C=C1CCC(Br)CC1=N   activation energy 288 ± 3 kJ/mol
  NC1=C2CC[C@H](Br)[C@@H]1C2   activation energy 327 ± 3 kJ/mol

# CCC[S+]1[BH2-]S1.Cc1occc1Cl
  CCCSSB[C@H]1C=C(Cl)[C@H](C)O1   activation energy 125 ± 4 kJ/mol
  CCC[S+]1S[BH-]1C1C=C(Cl)C(C)O1   activation energy 223 ± 4 kJ/mol
  CCC(C1C=C(Cl)C(C)O1)[S+]1[BH2-]S1   activation energy 265 ± 4 kJ/mol
  CC1(CCC[S+]2[BH2-]S2)OCC=C1Cl   activation energy 277 ± 4 kJ/mol
  CC1OC(CCC[S+]2[BH2-]S2)C=C1Cl   activation energy 294 ± 4 kJ/mol

# C#CC[C@H](CC)[C@@H](C)O
  C=C1C[C@H](CC)[C@@H](C)O1   activation energy 236 ± 2 kJ/mol
  C#CCC(C=C)CC.O   activation energy 292 ± 2 kJ/mol
  C#CC/C(=C/C)CC.O   activation energy 302 ± 2 kJ/mol
  CC[C@H]1CC=CO[C@@H]1C   activation energy 337 ± 2 kJ/mol
  C.C#CCC(C=O)CC   activation energy 385 ± 2 kJ/mol
  C#CCCCC.CC=O   activation energy 387 ± 2 kJ/mol

# CC/N=C(/Br)C(F)=S
  C/C=N/C(Br)=C(/F)S   activation energy 141 ± 2 kJ/mol
  C/C=N/[C@]1(Br)S[C@H]1F   activation energy 193 ± 2 kJ/mol

# CC/C(S)=C/CF
  C=CC(=S)CC.F   activation energy 133 ± 2 kJ/mol
  CCC(=S)/C=C/F.[H][H]   activation energy 224 ± 2 kJ/mol
  CCC(=S)CCF   activation energy 233 ± 2 kJ/mol
  C=CC(F)(S)CC   activation energy 253 ± 2 kJ/mol
  C=C/C(S)=C/C.F   activation energy 276 ± 2 kJ/mol
  C=C=C(S)CC.F   activation energy 314 ± 2 kJ/mol

# C=NC(Br)/C(CC)=N\C
  Br.C=N/C=C(\CC)N=C   activation energy 183 ± 3 kJ/mol
  Br.C=N/C=C(/CC)N=C   activation energy 212 ± 3 kJ/mol
  CCC1(Br)C=NCN1C   activation energy 215 ± 3 kJ/mol
  C/N=C/Br.CC=C=NC   activation energy 310 ± 3 kJ/mol

# CC(=N)[C@]1(C)[C@@H](O)CN1CN
  C=N.CC(=N)[C@@]1(C)NC[C@@H]1O   activation energy 266 ± 3 kJ/mol

# C=C1C(=C=C(C)O)C1C
  C=C(C#CC(C)=O)CC   activation energy 179 ± 2 kJ/mol
  C=C1/C(=C\C(C)=O)C1C   activation energy 181 ± 2 kJ/mol
  C=CC(C)C#CC(C)=O   activation energy 202 ± 2 kJ/mol
  C/C=C(/C)C#CC(C)=O   activation energy 205 ± 2 kJ/mol
  C=C(O)/C=C1\C(=C)C1C   activation energy 265 ± 2 kJ/mol
  CC#CC1=C(CO)C1C   activation energy 315 ± 2 kJ/mol